Calculated reactions, lowest barriers found (gas phase, electronic energies; products apart; closed-shell steps only; ±2 kJ/mol)

# C=NN(BC)CCC

| product | barrier (kJ/mol) | reaction energy (kJ/mol) | kind |
|---|---|---|---|
| C=CC.CB/N=N/C | 282 | 204 | loss of propene |
| C#N.CBNCCC | 323 | -70 | loss of hydrogen cyanide |
| CCCN1BCCN1 | 403 | -38 |  |